Isomers by computed energy, kcal/mol (gas phase, no zero-point energy; best shapes found)

isomer,energy
O=CC1=PC=CC1=S,0.0
S=C1C=CP23=C1C2O3,18.7 ± 0.6
O=CC#C/C=C\P=S,22.3 ± 0.6
O=CC1=C2C=CP2S1,30.9 ± 0.6
C1=COC2C=PSC=12,47.9 ± 0.6
O=CC1=P23C=CC12S3,57.8 ± 0.6

isomer,energy
CC(C)=C1C=CC(S)=C1C,0.0
C=C(C)C1=C(C)C(S)=CC1,2.5 ± 0.7
C=C1C(S)=CCC1=C(C)C,3.7 ± 0.7
C=C1C(S)=CC[C@]12C[C@H]2C,12.4 ± 0.7
C=C(C)[C@]12CC=C(S)[C@H]1C2,15.9 ± 0.7

isomer,energy
C/N=C(\C=O)C/C(N)=C/F,0.0
C/N=C1/CC(N)(CF)C1=O,0.1 ± 0.7
CN[C@]1(C=O)CC(=N)[C@@H]1F,5.9 ± 0.7
C=N[C@]1(C=O)C[C@]1(N)CF,7.6 ± 0.7

isomer,energy
C[C@H]1C[C@H]1C=O,0.0
C/C=C\C=C/O,0.3 ± 0.2
C=CC/C=C\O,5.0 ± 0.2
CC1C/C1=C\O,20.0 ± 0.2

isomer,energy
C[SiH2]CC1(S)C=CN=CO1,0.0
C=N/C=C\SC(=O)C[SiH2]C,2.6 ± 0.7
C[SiH2]C[C@]12OCN=C[C@H]1S2,4.2 ± 0.7
C[SiH2]CC1OCN=CC1=S,6.1 ± 0.7
C[SiH2]/C=C1\OCN=CC1S,8.9 ± 0.7

isomer,energy
FC1CCCNC1,0.0
C[C@H]1C[C@@H](F)CN1,2.2 ± 0.5
C[C@H]1C[C@H](F)CN1,2.7 ± 0.5
C=CCC(F)CN,15.8 ± 0.5
NCC(F)C1CC1,21.0 ± 0.5
C=CC[C-](F)C[NH3+],85.8 ± 0.5